Isomers, calculated energies in kcal/mol (electronic energies, gas phase; best shapes found; machine-learned potential)

isomer,energy
CN1COCN(P)C1,0.0
C=NCN(C)COP,7.7 ± 0.6
C=NCOCN(C)P,16.0 ± 0.6
COCN(C)CN=P,20.8 ± 0.6

isomer,energy
CC(C)(C)C1CS1,0.0
CC(C)(C)CC=S,2.8 ± 0.5
CC(C)(C)/C=C/S,3.6 ± 0.5
CC1(C)CC(S)C1,6.4 ± 0.5

isomer,energy
CP(C)C1C[SiH2]S1,0.0
CP1SC1(C)C[SiH3],12.7 ± 0.5
C=C(S[SiH3])P(C)C,14.0 ± 0.5
CP(C)C(=S)C[SiH3],21.9 ± 0.5
CP(C)/C(S)=C/[SiH3],26.2 ± 0.5
C/P=C(\C[SiH3])SC,28.9 ± 0.5

isomer,energy
C[C@@]12C=N[C@@H](CC1)C2,0.0
C=CC1(C)CC=NC1,11.4 ± 0.6
C=NC1CC=C(C)C1,13.2 ± 0.6
C[C@@H]1[C@H]2N=CC[C@@]12C,15.6 ± 0.6
C=CN1CC=C(C)C1,17.7 ± 0.6
CC12C=CN(CC1)C2,19.0 ± 0.6

isomer,energy
C=C(C)C(C)=S,0.0
CC1=C(C)SC1,2.5 ± 0.4
C=C(C)C(=C)S,5.4 ± 0.4
CC(C)=C1CS1,10.0 ± 0.4
C[C@@]12C[C@]1(C)S2,24.6 ± 0.4

isomer,energy
C=C(C)CC(=S)c1ccccc1,0.0
C=C(C)/C=C(\S)c1ccccc1,2.3 ± 0.8
C=C1CC(=S)[C@@H]2C=CC=C[C@H]2C1,16.7 ± 0.8
C=C(C)CC1C=CC=CC1=C=S,35.6 ± 0.8